Easiest reactions found, calculated (gas phase, electronic energies; reactants and products apart; closed-shell steps only)

C[Si](C)(C)COCOCS(C)(=O)=O
- C[Si](C)(C)COCOC=S(C)(=O)O: activation energy 64.0 ± 0.9 kcal/mol   ΔE +53.3 ± 0.9 kcal/mol
- C=S(=O)(O)COCOC[Si](C)(C)C: activation energy 68.0 ± 0.9 kcal/mol   ΔE +48.6 ± 0.9 kcal/mol
C=C(N)C(=C)/C(=C\C)OC
- C=C/C(OC)=C(\C)C(=C)N: activation energy 39.5 ± 0.7 kcal/mol   ΔE +0.8 ± 0.7 kcal/mol
- C=C1/C(=C\C)OCC1(C)N: activation energy 59.0 ± 2.1 kcal/mol   ΔE -16.9 ± 0.7 kcal/mol
- C=C(C(C)=N)/C(=C\C)OC: activation energy 62.5 ± 0.7 kcal/mol   ΔE -3.6 ± 0.7 kcal/mol
- C/C=C(/OC)C1(C)CC1=N: activation energy 68.1 ± 2.1 kcal/mol   ΔE +18.7 ± 0.7 kcal/mol
C=C(C)C(=C)C1(N)NO1
- C=C(C)C(=C)/C(N)=[NH+]/[O-]: activation energy 32.8 ± 0.7 kcal/mol   ΔE -11.2 ± 0.6 kcal/mol
- CC1=C(C2(N)NO2)CC1: activation energy 47.6 ± 0.6 kcal/mol   ΔE +8.1 ± 0.6 kcal/mol
- C=C(C)C(=C)/C(N)=N\O: activation energy 55.7 ± 0.6 kcal/mol   ΔE -15.3 ± 0.6 kcal/mol
- C=C(C)C(=C)C(=N)NO: activation energy 65.2 ± 0.6 kcal/mol   ΔE -11.8 ± 0.6 kcal/mol
- C=C=C(C)C.N=C1NO1: activation energy 77.5 ± 0.7 kcal/mol   ΔE +40.4 ± 0.6 kcal/mol
Cl[C@]12CC[C@H]1N2.FC(F)=S
- F.FC(=S)N1[C@@H]2CC[C@@]21Cl: activation energy 28.3 ± 0.7 kcal/mol   ΔE -0.6 ± 0.7 kcal/mol
- FC1(F)CC[C@]2(Cl)N[C@@H]2S1: activation energy 70.0 ± 0.7 kcal/mol   ΔE -47.9 ± 0.7 kcal/mol
CC/C(C)=C(\OC)C(C)(N)Cl
- C=C(N)/C(OC)=C(\C)CC.Cl: activation energy 18.1 ± 0.8 kcal/mol   ΔE +15.7 ± 0.8 kcal/mol
NC/C=C/C([SiH3])C=O
- NC/C=C/C([SiH3])=C/O: activation energy 60.7 ± 0.6 kcal/mol   ΔE +2.5 ± 0.6 kcal/mol
- C=CC([SiH3])C=O.C=N: activation energy 106.4 ± 0.6 kcal/mol   ΔE +23.3 ± 0.6 kcal/mol
O=CC/C=C/c1ccncc1
- O/C=C/C=C/c1ccncc1: activation energy 65.4 ± 0.8 kcal/mol   ΔE +2.0 ± 0.8 kcal/mol
- O=C/C=C/C=C1/C=CN=CC1: activation energy 83.3 ± 0.8 kcal/mol   ΔE +21.6 ± 0.8 kcal/mol
- C1=C(c2ccncc2)OCC1: activation energy 91.8 ± 2.1 kcal/mol   ΔE -3.5 ± 0.8 kcal/mol
C=C1CC(N)[SiH2]N1
- C=C(C)N[SiH2]C=N: activation energy 51.6 ± 0.5 kcal/mol   ΔE +11.8 ± 0.5 kcal/mol
- C=C1CC([NH3+])[SiH-]N1: activation energy 55.3 ± 0.5 kcal/mol   ΔE +44.5 ± 0.5 kcal/mol
- C=C1C=C[SiH2]N1.N: activation energy 62.2 ± 0.5 kcal/mol   ΔE +5.3 ± 0.5 kcal/mol
- CC1=N[SiH2]C(N)C1: activation energy 67.2 ± 0.5 kcal/mol   ΔE -0.6 ± 0.5 kcal/mol
- [CH-]=C1CC(N)[SiH2][NH2+]1: activation energy 82.4 ± 0.5 kcal/mol   ΔE +74.5 ± 0.5 kcal/mol
CCCCC1NN(S)O1
- CCCCC=O.N=NS: activation energy 18.3 ± 2.1 kcal/mol   ΔE -34.7 ± 0.6 kcal/mol
- CCCCC(N)ON=S: activation energy 28.2 ± 0.6 kcal/mol   ΔE -34.5 ± 0.6 kcal/mol
- CCCCC1N=NO1.S: activation energy 31.3 ± 2.1 kcal/mol   ΔE -15.2 ± 0.6 kcal/mol
CC#CCOCOC
- C=C=CC.COC=O: activation energy 46.9 ± 0.3 kcal/mol   ΔE -10.6 ± 0.3 kcal/mol
- C=C=C(C)OC.C=O: activation energy 62.0 ± 0.4 kcal/mol   ΔE +13.8 ± 0.3 kcal/mol
- C=C=C(C)OCOC: activation energy 73.1 ± 0.3 kcal/mol   ΔE +2.8 ± 0.3 kcal/mol
- C=C=C=C.COCO: activation energy 78.8 ± 0.3 kcal/mol   ΔE +24.8 ± 0.3 kcal/mol
- CC#CC=O.COC: activation energy 78.9 ± 0.3 kcal/mol   ΔE +12.6 ± 0.3 kcal/mol
- C=O.CC#CCOC: activation energy 80.3 ± 0.3 kcal/mol   ΔE +17.1 ± 0.3 kcal/mol
- C.CC#CCOC=O: activation energy 100.2 ± 0.3 kcal/mol   ΔE -14.9 ± 0.3 kcal/mol
COC(CO)NO
- CO.OC/C=N\O: activation energy 59.5 ± 0.5 kcal/mol   ΔE +9.2 ± 0.5 kcal/mol
- COC(=N)CO.O: activation energy 63.4 ± 0.5 kcal/mol   ΔE -36.6 ± 0.5 kcal/mol
- COC(O)NCO: activation energy 74.9 ± 0.5 kcal/mol   ΔE -38.8 ± 0.5 kcal/mol
- C=C(NO)OC.O: activation energy 78.8 ± 0.5 kcal/mol   ΔE +9.5 ± 0.5 kcal/mol
C1=CCC=C1.COCOCCC(=O)O
- COCOCCC(=O)OC1C=CCC1: activation energy 38.0 ± 0.6 kcal/mol   ΔE -12.9 ± 0.6 kcal/mol
- CO[C@H](OCCC(=O)O)[C@H]1C=CCC1: activation energy 55.9 ± 0.6 kcal/mol   ΔE -24.2 ± 0.6 kcal/mol